Substituent effects on [R]CC(=O)Cl with acetate (hydrogen transfer between molecules), calculated (gas phase, electronic energies; relative to the pair in contact; lowest routes found; ±0.03 eV)

R = vinyl: C=CCC(=O)Cl.CC(=O)[O-] → C=C/C=C(\[O-])Cl.CC(=O)O

barrier, eV
C=CCC(=O)Cl.CC(=O)[O-] → C=C/C=C(\[O-])Cl.CC(=O)O: 0.17
CC(=O)[O-].COCC(=O)Cl → CC(=O)O.CO/C=C(\[O-])Cl: 0.38
CC(=O)[O-].CN(C)CC(=O)Cl → CC(=O)O.CN(C)/C=C(\[O-])Cl: 0.14
CC(=O)[O-].CCCC(=O)Cl → CC(=O)O.CC/C=C(\[O-])Cl: 0.38
CC(=O)[O-].O=C(O)CC(=O)Cl → CC(=O)O.O=C(Cl)/C=C(/[O-])O: 0.93
CC(=O)[O-].N#CCCC(=O)Cl → CC(=O)O.N#CC/C=C(\[O-])Cl: 0.24
CC(=O)[O-].O=C(Cl)Cc1ccncc1 → CC(=O)O.[O-]/C(Cl)=C\c1ccncc1: 0.20
CC(=O)[O-].O=C(Cl)COC(F)(F)F → CC(=O)O.[O-]/C(Cl)=C\OC(F)(F)F: 0.34
CC(=O)[O-].O=C(Cl)Cc1ccc(F)cc1 → CC(=O)O.[O-]/C(Cl)=C\c1ccc(F)cc1: 0.36
CC(=O)Cl.CC(=O)[O-] → C=C([O-])Cl.CC(=O)O: 0.12
CC(=O)[O-].CS(=O)CC(=O)Cl → CC(=O)O.CS(=O)/C=C(\[O-])Cl: 0.19
CC(=O)[O-].O=C(Cl)CCl → CC(=O)O.[O-]/C(Cl)=C\Cl: 0.25